Calculated reactions, lowest barriers found (electronic energies, gas phase; reactants and products apart; closed-shell steps only)

reaction, reaction energy, barrier (kcal/mol)
C/C(CCl)=C(\C)[C@@]1(O)C[C@@H]1O>>CC(=C(/O)C(C)O)/C(C)=C/Cl  -14.2 ± 0.8  56.2 ± 0.8
C/C(CCl)=C(\C)[C@@]1(O)C[C@@H]1O>>C/C(CCl)=C(\C)C(C)(O)C=O  -15.9 ± 0.8  71.6 ± 0.8
C/C(CCl)=C(\C)[C@@]1(O)C[C@@H]1O>>C[C@@H](CCl)[C@@]1(C)O[C@@]12C[C@@H]2O  17.9 ± 0.8  71.8 ± 0.8
C/C(CCl)=C(\C)[C@@]1(O)C[C@@H]1O>>C/C(CCl)=C(\C)C1=CC1O.O  28.0 ± 0.8  74.2 ± 0.8
C/C(CCl)=C(\C)[C@@]1(O)C[C@@H]1O>>C/C(CCl)=C(\C)C1(O)C=C1.O  34.0 ± 0.8  74.9 ± 0.8
C/C=C/C(O)B(O)O>>CC(/C=C\O)B(O)O  -1.1 ± 0.6  42.6 ± 0.6
C/C=C/C(O)B(O)O>>C=C/C=C/B(O)O.O  9.0 ± 0.6  67.0 ± 0.6
C/C=C/C(O)B(O)O>>C[C@@H]1C[C@H](O)B(O)O1  -5.1 ± 0.6  71.6 ± 0.6
C/C=C/C(O)B(O)O>>CC[C@@H]1O[C@H]1B(O)O  6.8 ± 0.6  76.3 ± 0.6
C/C=C/C(O)B(O)O>>CC=C=CB(O)O.O  16.3 ± 0.6  83.8 ± 0.6
C/C=C/C(O)B(O)O>>C/C=C/C(=O)B(O)O.[H][H]  19.8 ± 0.6  97.8 ± 0.6
N=CNCCN.NC=C=CN>>N=C/C(=C\N)C(N)NCCN  -33.0 ± 0.8  24.7 ± 0.8
CC(O)C#N.FC[C@@H]1C[C@H]1S>>C[C@@H](O)C(=N)S[C@@H]1C[C@H]1CF  -14.9 ± 0.8  45.8 ± 0.8
CC(O)C#N.FC[C@@H]1C[C@H]1S>>CC([O-])C(=N)[SH+]C1CC1CF  63.2 ± 0.8  66.0 ± 0.8
N#C[C@@]1(F)O[C@H]1S>>N#CC(=O)C(F)S  -17.2 ± 0.5  32.0 ± 0.5
N#C[C@@]1(F)O[C@H]1S>>N#CC(O)(F)C=S  -14.7 ± 0.5  33.6 ± 0.5
N#C[C@@]1(F)O[C@H]1S>>N=C=C(F)OC=S  21.4 ± 0.5  47.1 ± 0.5
N#C[C@@]1(F)O[C@H]1S>>N#CC(F)(S)C=O  -12.7 ± 0.5  50.1 ± 0.5
C=C1CCC(C)OC1=O>>C=CCCC(=C)C(=O)O  9.0 ± 0.4  57.9 ± 0.4
C=C1CCC(C)OC1=O>>CC(=O)CCC(C)=C=O  17.5 ± 0.4  68.1 ± 0.4
C=C1CCC(C)OC1=O>>C=C(C=O)CCC(C)=O  13.3 ± 0.4  70.4 ± 0.4
C=C1CCC(C)OC1=O>>C=C(C/C=C\C)C(=O)O  8.0 ± 0.4  74.3 ± 0.4
C=C1CCC(C)OC1=O>>C[C@@]12CC[C@@H](C1)OC2=O  -13.7 ± 0.4  79.0 ± 2.0
C/C=C\C(O)OC(F)(F)F>>C/C=C\C=O.OC(F)(F)F  6.9 ± 0.7  35.4 ± 0.7
C/C=C\C(O)OC(F)(F)F>>C=C/C=C/OC(F)(F)F.O  15.4 ± 0.7  67.7 ± 0.7
C/C=C\C(O)OC(F)(F)F>>CC[C@@H]1O[C@H]1OC(F)(F)F  12.0 ± 0.7  73.1 ± 0.7
C/C=C\C(O)OC(F)(F)F>>CC=C=COC(F)(F)F.O  32.1 ± 0.7  84.8 ± 0.7
C=C(Cl)CNO.COCC(N)F>>COC[C@@H](F)NC[C@@H](Cl)CNO  -15.1 ± 0.8  56.2 ± 0.8
C=C(Cl)CNO.COCC(N)F>>COC[C@@H](F)N[C@](C)(Cl)CNO  -24.7 ± 0.8  59.3 ± 0.8